[1,2] shift of a group, calculated barrier (electronic energies, gas phase; closed-shell steps only)

(barrier; kJ/mol)
- NCC(F)(F)N=O → NC[N+]([O-])=C(F)F: 219 ± 2
- O=[N+]([O-])c1ccno1 → O=NOc1ccno1: 253 ± 2
- NCc1cc([N+](=O)[O-])on1 → NCc1cc(ON=O)on1: 254 ± 3
- CN(C)c1cc([N+](=O)[O-])no1 → CN(C)c1cc(ON=O)no1: 255 ± 3
- Nc1ccc(-c2cc([N+](=O)[O-])no2)cc1 → Nc1ccc(-c2cc(ON=O)no2)cc1: 258 ± 4
- C[C@]1(S)CSC[C@@H](N)O1 → [CH2-][S+]1CC(C)(S)OC1N: 367 ± 3